Isomers, calculated energies in kcal/mol (gas phase, electronic energies; best shapes found; machine-learned potential, ±0.6 kcal/mol)

isomer,energy
C=CCCO[SiH](C)Cl,0.0
ClC[SiH]1CCCCO1,18.0
C[C@H]1CCO[Si@@H]1CCl,22.5
ClC1CCCCO[SiH2]1,27.8
ClCCC1CCO[SiH2]1,30.8
C=CCCO[SiH2]CCl,47.2